Lowest calculated barriers found (electronic energies, gas phase; reactants and products apart; closed-shell steps only; machine-learned potential)

reaction, barrier, reaction energy (kJ/mol)
C=c1ocn/c1=C/Cl.N#C/C(Cl)=C/O>>O/C=C(\Cl)C1=NCc2ocnc2C1Cl  114 ± 4  -130 ± 4
C=c1ocn/c1=C/Cl.N#C/C(Cl)=C/O>>N#C[C@@]1(Cl)[C@H](O)Cc2ocnc2[C@H]1Cl  119 ± 4  -191 ± 4
C=c1ocn/c1=C/Cl.N#C/C(Cl)=C/O>>CC1(O/C=C(\Cl)C#N)OC=N/C1=C/Cl  134 ± 4  -62 ± 4
C=c1ocn/c1=C/Cl.N#C/C(Cl)=C/O>>O[C@@H]1C(Cl)=C=NC[C@]12OC=N/C2=C/Cl  187 ± 4  102 ± 4
C=c1ocn/c1=C/Cl.N#C/C(Cl)=C/O>>C=C1OCN(C(Cl)(C#N)C=O)/C1=C/Cl  210 ± 4  17 ± 4
C/C=C1\NC12CN2>>C/C=C(\[NH-])C1=[NH+]C1  149 ± 9  90 ± 9
C/C=C1\NC12CN2>>C/C=C1N=C\1CN  243 ± 2  -69 ± 2
OC1(F)C=CN(CCF)C1>>F.O=C1C=CN(CCF)C1  114 ± 3  1 ± 3
OC1(F)C=CN(CCF)C1>>[O-]C1(F)CC=[N+](CCF)C1  214 ± 3  108 ± 3
OC1(F)C=CN(CCF)C1>>C=CF.OC1(F)CC=NC1  262 ± 3  64 ± 3
OC1(F)C=CN(CCF)C1>>C=CN1C=CC(O)(F)C1.F  277 ± 3  26 ± 3
OC1(F)C=CN(CCF)C1>>FCCN1C=C=C(F)C1.O  386 ± 3  266 ± 3
CC=C1CSC1.CS[C@]12C[C@H]1C2>>C/C=C(/C[S-])CC1CC(=[S+]C)C1  217 ± 9  18 ± 9
CC=C1CSC1.CS[C@]12C[C@H]1C2>>CS[C@H]1C[C@@]2(C1)[C@@H](C)[C@]21CSC1  254 ± 4  -157 ± 4
CC(C)C#CO[C@@H]1C[C@@H]1C>>C=CC(C)C(=C=O)C(C)C  202 ± 2  -190 ± 2
CC(C)C#CO[C@@H]1C[C@@H]1C>>C/C=C(/C)OC#CC(C)C  295 ± 2  -50 ± 2
CC1=CC=NNC1>>CC1=CCN=[NH+][CH-]1  192 ± 2  74 ± 2
CC1=CC=NNC1>>CC1C=CN=NC1  218 ± 2  48 ± 2
CC1=CC=NNC1>>C=C(C)/C=C\N=N  221 ± 2  87 ± 2
CC1=CC=NNC1>>CC1=CNNC=C1  233 ± 2  46 ± 2
CC1=CC=NNC1>>CC1=C[CH-][NH+]=NC1  259 ± 2  71 ± 2
CC1=CC=NNC1>>CC1C=C[N-][NH+]=C1  261 ± 2  66 ± 2
CC1=CC=NNC1>>C=C1C=CNNC1  306 ± 2  44 ± 2
CC1=CC=NNC1>>C=N/N=C\C=C\C  431 ± 9  69 ± 2
CC(C)[C@@H](C=O)[C@H](C)C=S>>CC(C)C1=CO[C@H](S)[C@H]1C  136 ± 3  -20 ± 3
CC(C)[C@@H](C=O)[C@H](C)C=S>>C=CC=S.CC(C)/C=C/O  226 ± 3  118 ± 3
CC(C)[C@@H](C=O)[C@H](C)C=S>>C=CC.CC(C=S)/C=C/O  256 ± 3  133 ± 3
CC(C)[C@@H](C=O)[C@H](C)C=S>>C/C=C/S.CC(C)C=C=O  261 ± 3  93 ± 3
CC(C)[C@@H](C=O)[C@H](C)C=S>>C/C(=C\S)C(C=O)C(C)C  269 ± 3  -10 ± 3
CC(C)[C@@H](C=O)[C@H](C)C=S>>C[C@H]1[C@H](C=O)[C@@H](C)C[C@H]1S  293 ± 9  -69 ± 3
CCC1=NCCC1(C)O>>C=C1CCN=C1CC.O  281 ± 3  51 ± 3
CCC1=NCCC1(C)O>>CC[C@@]12NCC[C@]1(C)O2  283 ± 3  51 ± 3
CCC1=NCCC1(C)O>>CCC1=C(C)CC=N1.O  286 ± 3  46 ± 3
CCC1=NCCC1(C)O>>C/C=C1/NCCC1(C)O  308 ± 3  33 ± 3
CCC1=NCCC1(C)O>>CC/N=C(/CC)C(C)=O  358 ± 3  49 ± 3
CCC1=NCCC1(C)O>>CC/C=N/CCC(C)=O  359 ± 3  33 ± 3
CCC1=NCCC1(C)O>>C.CCC1=NCCC1=O  365 ± 3  29 ± 3